Isomers, calculated energies in kcal/mol (gas phase, electronic energies; best shapes found; from a machine-learned potential, ±0.6 kcal/mol)

| isomer | energy |
|---|---|
| CC1SC(Cl)=C1C=S | 0.0 |
| CCC(=C=S)C(=S)Cl | 0.7 |
| CCC1=C(Cl)SC1=S | 2.3 |
| C/C=C(/C=S)C(=S)Cl | 4.1 |

---

| isomer | energy |
|---|---|
| C/N=C/SCC(=O)O | 0.0 |
| C/N=C\SCC(=O)O | 4.7 |
| C=NCSCC(=O)O | 9.2 |
| CN1CSCC(=O)O1 | 38.0 |
| CN1CSC=C(O)O1 | 56.7 |
| C[NH+]1CSC=C([O-])O1 | 82.7 |

---

| isomer | energy |
|---|---|
| Cc1ccc(Cl)o1 | 0.0 |
| C=C=C(C)C(=O)Cl | 17.7 |
| CC#CCC(=O)Cl | 19.8 |
| CC#C/C=C(\O)Cl | 31.8 |
| C=C=C1CC1(O)Cl | 59.3 |
| CC1=C=CC(Cl)O1 | 67.1 |

---

| isomer | energy |
|---|---|
| B[C@H](O)C[C@@H](C#N)SC | 0.0 |
| CSC1N=C1/C=C/[BH2-][OH2+] | 27.3 |
| B[C@H](O)CC1=N[C@H]1SC | 34.5 |

---

| isomer | energy |
|---|---|
| CC(C)[C@]1(O)CN(C)N[C@@H]1C | 0.0 |
| CC(C)C(=O)C(C)NN(C)C | 4.6 |
| [CH2-]N1C[C@@](O)(C(C)C)[C@@H](C)[NH2+]1 | 62.7 |

---

| isomer | energy |
|---|---|
| CCC(=O)NCCS | 0.0 |
| COC1(C)NCCS1 | 21.0 |
| CO/C(C)=N\CCS | 27.6 |
| C=C(NCCS)OC | 34.8 |

---

| isomer | energy |
|---|---|
| O=C1CC(F)=CS1 | 0.0 |
| O=C1CC(F)=C1S | 24.6 |
| O=C1C=C(F)C1S | 28.5 |
| C=C(F)SC=C=O | 30.5 |
| O=C1C[C@]2(F)S[C@H]12 | 30.7 |
| O=C1CC(=S)C1F | 32.4 |

---

| isomer | energy |
|---|---|
| CC1=NC(C)C(S)=C1C | 0.0 |
| CC1=NC(S)C(C)=C1C | 2.2 |
| CC1=NC[C@]2(C)S[C@]12C | 3.2 |
| CC1=CN=C(C)C1(C)S | 6.5 |
| CC1=C(C)C(C)(S)C=N1 | 7.2 |

---

| isomer | energy |
|---|---|
| CSC(=N)C(C)F | 0.0 |
| CS[C@]1(N)C[C@H]1F | 22.5 |
| CS[C@]1([NH3+])[CH-][C@H]1F | 78.0 |

---

| isomer | energy |
|---|---|
| C=C1CC(C)C(CC)=C1O | 0.0 |
| C/C=C(\CC)C(O)=C1CC1 | 36.3 |
| CCC1(C(O)=C2CC2)CC1 | 45.2 |
| CCC1(CC)OC1=C1CC1 | 57.8 |